Calculated reaction energies (gas phase, electronic energies; relative to separate molecules; products apart, ions in contact)

From CC/C(O)=N/N.NC1OC1=C=S

| product | reaction energy (kcal/mol) | kind |
|---|---|---|
| CC/C(O)=[N+](N)\C([S-])=C1\OC1N | -15.8 ± 0.8 | addition |
| C/C=C(\O)N(N)S/C=C1\OC1N | -10.9 ± 0.8 | addition |

* * *

From CCPOCNC

| product | reaction energy (kcal/mol) | kind |
|---|---|---|
| C=O.CCPNC | 21.2 ± 0.5 | loss of formaldehyde |
| C=NC.CCPO | 13.7 ± 0.5 |  |
| CCP=O.CNC | 11.8 ± 0.5 | loss of dimethylamine |
| CCP.CNC=O | 5.7 ± 0.5 |  |
| C.C=POCNC | 15.2 ± 0.5 | loss of methane |

* * *

From O=[N+](O)CO

| product | reaction energy (kcal/mol) | kind |
|---|---|---|
| OCON=[OH+] | 4.0 ± 0.3 | [1,2] shift of a group |
| O.O=[N+]1CO1 | 43.3 ± 0.3 | loss of water |
| O=C[N+](=O)O.[H][H] | 40.0 ± 0.4 | loss of hydrogen |